Calculated reactions, lowest barriers found (electronic energies, gas phase; products apart; closed-shell steps only; ±0.6 kcal/mol)

reaction, barrier, reaction energy (kcal/mol)
FCCc1ccco1>>C=Cc1ccco1.F  62.0  +9.7
FCCc1ccco1>>O/C=C\C=C=CCF  85.5  +37.3
FCCc1ccco1>>F[C@@H]1C[C@@]12C=CCO2  86.8  +35.6
FCCc1ccco1>>FC/C=C1/C=CCO1  88.8  +14.3
FCCc1ccco1>>FC/C=C1\C=CCO1  89.6  +14.8
FCCc1ccco1>>O=CCC=C=CCF  108.8  +34.8